[1,5] hydrogen shift, calculated (electronic energies, gas phase; closed-shell steps only; from a machine-learned potential)

reaction energy in kcal/mol
CSc1ccon1>>C=[S+]C1=CCO[N-]1  70.5 ± 2.1
C=C1N=C(Cl)CN(C)N1C=O>>CC1=NC(Cl)=CN(C)N1C=O  -2.8 ± 0.8
CC(Cl)=C=C=CO>>C=C(Cl)C#CCO  -1.4 ± 0.5
CCC(=C/Cl)/N=C(\C)N>>C=C(N)/N=C(/CC)CCl  11.1 ± 0.6
COCC#CC(=N)N>>COC=C=C=C(N)N  12.7 ± 0.6
C=C(C)C(O)[CH-]C#N>>C=C(C)C([O-])C=C=N  31.2 ± 0.6